Calculated reactions, lowest barriers found (electronic energies, gas phase; products apart; closed-shell steps only; machine-learned potential)

**COP(=O)(OC)O[C@H]1CCC[C@H](Br)C1**
→ BrC1CC=CCC1.COP(=O)(O)OC: ΔE +16 ± 1 kcal/mol, activation energy 46 ± 1 kcal/mol
→ BrC1C=CCCC1.COP(=O)(O)OC: ΔE +16 ± 1 kcal/mol, activation energy 47 ± 1 kcal/mol

**O=NO[C@H]1CCC[C@@H](Cl)C1**
→ N=O.O=C1CCCC(Cl)C1: ΔE +10 ± 2 kcal/mol, activation energy 47 ± 1 kcal/mol
→ ClC1CC=CCC1.O=NO: ΔE +18 ± 1 kcal/mol, activation energy 58 ± 1 kcal/mol
→ Cl.O=NOC1CC=CCC1: ΔE +19 ± 1 kcal/mol, activation energy 59 ± 1 kcal/mol
→ Cl.O=NOC1C=CCCC1: ΔE +20 ± 1 kcal/mol, activation energy 61 ± 1 kcal/mol

**[N-]=[N+]=N[C@H]1CCC[C@@H](Br)C1**
→ N#N.N=C1CCCC(Br)C1: ΔE -53 ± 1 kcal/mol, activation energy 41 ± 2 kcal/mol

**CS(=O)(=O)[C@H]1CCC[C@H](C=[N+]=[N-])C1**
→ CS(=O)(=O)[C@H]1CCC[C@@H]2C=NN[C@@H]21: ΔE -16 ± 1 kcal/mol, activation energy 52 ± 1 kcal/mol

**COP(=O)(OC)C1CCCCC1**
→ COP(O)(OC)=C1CCCCC1: ΔE +47 ± 1 kcal/mol, activation energy 69 ± 1 kcal/mol
→ C=O.CO[PH](=O)C1CCCCC1: ΔE +46 ± 1 kcal/mol, activation energy 96 ± 1 kcal/mol

**O=P(O)(O)C1CCCCC1**
→ O=P([O-])([OH2+])C1CCCCC1: ΔE +32 ± 1 kcal/mol, activation energy 44 ± 1 kcal/mol
→ C1CCCCC1.O=P(=O)O: ΔE +43 ± 1 kcal/mol, activation energy 68 ± 1 kcal/mol
→ OP(O)(O)=C1CCCCC1: ΔE +47 ± 1 kcal/mol, activation energy 70 ± 1 kcal/mol
→ OP1(O)(O)C2CCC1CC2: ΔE +41 ± 1 kcal/mol, activation energy 73 ± 1 kcal/mol
→ O.[O-][P+](O)=C1CCCCC1: ΔE +68 ± 1 kcal/mol, activation energy 81 ± 1 kcal/mol
→ C=CCCCC=P(O)(O)O: ΔE +67 ± 1 kcal/mol, activation energy 95 ± 1 kcal/mol

**O=P(O)(O)O[C@H]1CCC[C@H](F)C1**
→ FC1C=CCCC1.O=P(O)(O)O: ΔE +18 ± 1 kcal/mol, activation energy 50 ± 1 kcal/mol
→ F.O=P(O)(O)OC1C=CCCC1: ΔE +16 ± 1 kcal/mol, activation energy 68 ± 1 kcal/mol
→ F.O=P(O)(O)OC1CC=CCC1: ΔE +16 ± 1 kcal/mol, activation energy 68 ± 1 kcal/mol
→ O[PH]1(O)OC2CC(F)CC(C2)O1: ΔE +46 ± 1 kcal/mol, activation energy 121 ± 1 kcal/mol

**[N-]=[N+]=C[C@H]1CCC[C@@H]([N+](=O)[O-])C1**
→ [N-]=[N+]=C[C@H]1CCC[C@@H](ON=O)C1: ΔE +2 ± 1 kcal/mol, activation energy 63 ± 1 kcal/mol
→ [N-]=[N+]=CC1CCC/C(=[N+](\[O-])O)C1: ΔE +12 ± 1 kcal/mol, activation energy 69 ± 1 kcal/mol
→ [N-]=[N+]=CC1CCC/C=[N+](/[O-])OC1: ΔE +30 ± 1 kcal/mol, activation energy 97 ± 1 kcal/mol
→ [N-]=[N+]=CC1C/C=[N+](/[O-])OCCC1: ΔE +30 ± 1 kcal/mol, activation energy 101 ± 1 kcal/mol
→ N#[N+]/C=C1/CCCC(N([O-])O)C1: ΔE +30 ± 2 kcal/mol, activation energy 110 ± 2 kcal/mol